[1,5] hydrogen shift, calculated barrier and reaction energy (electronic energies, gas phase; closed-shell steps only)

barrier, reaction energy in kcal/mol
C=C(C#CCCl)SC | CSC(C)=C=C=CCl | 63.3 ± 0.6 | 2.8 ± 0.6
CCCSC(=S)C#CC=O | CCCSC(S)=C=C=C=O | 49.0 ± 0.7 | 9.9 ± 0.7
C/C=C(/C=O)C1=CC1 | CCC(C=O)=C1C=C1 | 89.3 ± 0.3 | 3.3 ± 0.3
CN(C)c1cnc[nH]1 | CN(C)C1=NCN=C1 | 47.3 ± 0.6 | 5.6 ± 0.6
N#CC/C(F)=C/C(=S)Cl | N#C/C=C(F)\C=C(/S)Cl | 50.3 ± 0.7 | 1.2 ± 0.6
O=C(O)c1cnc[nH]1 | O=C(O)C1=NCN=C1 | 55.5 ± 0.6 | 23.0 ± 0.6
C/N=C(\C#CC1=CC1C)NC | C=NC(=C=CC1=CC1C)NC | 38.4 ± 0.8 | 9.7 ± 0.8
N#Cc1cnc[nH]1 | N#CC1=NCN=C1 | 52.7 ± 0.5 | 19.9 ± 0.5
C=C(C)c1cnc[nH]1 | C=C(C)C1=NCN=C1 | 51.6 ± 0.6 | 14.6 ± 0.6
OCCc1cnc[nH]1 | OCCC1=NCN=C1 | 53.1 ± 0.6 | 13.6 ± 0.6
Nc1cnc[nH]1 | NC1C=NC=N1 | 53.6 ± 0.4 | 18.0 ± 0.4
C[Si](C)(C)c1cnc[nH]1 | C[Si](C)(C)C1=NCN=C1 | 52.1 ± 0.6 | 19.3 ± 0.6
O=C(O)Cc1cnc[nH]1 | O=C(O)CC1=NCN=C1 | 51.2 ± 0.6 | 15.5 ± 0.6
c1ncc(C2CC2)[nH]1 | C1=NCN=C1C1CC1 | 49.8 ± 0.6 | 12.7 ± 0.6
c1cc(-c2cnc[nH]2)ccn1 | C1=NC=NC1c1ccncc1 | 53.1 ± 0.8 | 21.3 ± 0.8